N#Cc1ccc(-c2ccco2)cc1 with 4 partners: lowest calculated barriers found (gas phase, no zero-point energy; relative to separate molecules; machine-learned potential, ±4 kJ/mol)

| partner | products | barrier (kJ/mol) | reaction energy (kJ/mol) |
|---|---|---|---|
| borane | BC1(c2ccc(C#N)cc2)CC=CO1 | 17 | -41 |
| ozone | N#Cc1ccc([C@@]23OC=C[C@@H]2OOO3)cc1 | 21 | -179 |
| methylborane | CBC1C=CO/C1=C1\C=CC(C#N)=CC1 | 132 | 49 |
| hydrogen chloride | N=C(Cl)c1ccc(-c2ccco2)cc1 | 148 | -19 |